Easiest reactions found, calculated (electronic energies, gas phase; relative to the pair in contact; products in contact; closed-shell steps only; from a machine-learned potential)

# C=CCCF.C[O-]
* CO.[CH2-]/C=C/CF, barrier 8.5 ± 0.5 kcal/mol, energy change -3.4 ± 0.5 kcal/mol
* C=CCCOC.[F-], barrier 14.1 ± 0.5 kcal/mol, energy change -17.0 ± 0.5 kcal/mol
* C=[C-]CCF.CO, barrier 15.6 ± 0.5 kcal/mol, energy change 15.1 ± 0.5 kcal/mol
* C=C.C=COC.[F-], barrier 39.2 ± 0.5 kcal/mol, energy change -5.1 ± 0.5 kcal/mol
# C[Si](C)(C)CF.O=N[O-]
* C[Si-](C)(C)(F)CON=O, barrier 19.9 ± 0.7 kcal/mol, energy change -8.1 ± 0.6 kcal/mol
* C[Si](C)(C)[O-].O=NCF, barrier 34.9 ± 0.6 kcal/mol, energy change -16.9 ± 0.6 kcal/mol
* CN=O.C[Si](C)([O-])CF, barrier 38.9 ± 0.6 kcal/mol, energy change -13.9 ± 0.6 kcal/mol
# CC(=O)OC(=O)COC(F)(F)F.O=[N+]=O
* C=C(O[N+](=O)[O-])/[O+]=C(\O)COC(F)(F)F, barrier 60.4 ± 1.1 kcal/mol, energy change 33.6 ± 1.1 kcal/mol
# O=C(O)CF.[Cl-]
* [O-]C(O)(F)CCl, barrier 23.9 ± 0.4 kcal/mol, energy change 16.1 ± 0.4 kcal/mol
* FCCl.O=[C-]O, barrier 66.7 ± 0.4 kcal/mol, energy change 56.1 ± 0.4 kcal/mol
# FCc1ccccc1.[Br-]
* BrCc1ccccc1.[F-], barrier 35.5 ± 0.6 kcal/mol, energy change 27.8 ± 0.7 kcal/mol
# C=C[O-].CC(=O)OC(=O)CC(C)C
* C=C([O-])OC(=O)CC(C)C.C=CO, barrier 7.3 ± 0.5 kcal/mol, energy change 1.2 ± 0.5 kcal/mol
* C=CO.CC(=O)O/C([O-])=C/C(C)C, barrier 9.4 ± 0.5 kcal/mol, energy change 3.3 ± 0.5 kcal/mol
* C.C=COC(C)/C=C(\[O-])OC(C)=O, barrier 87.0 ± 0.6 kcal/mol, energy change 8.8 ± 0.5 kcal/mol
# C=CCF.C=[NH2+]
* [NH3+]CC/C=C\F, barrier 21.9 ± 0.4 kcal/mol, energy change -22.8 ± 0.4 kcal/mol
* C=CC[NH2+]CF, barrier 30.9 ± 0.4 kcal/mol, energy change -10.7 ± 0.4 kcal/mol
* C[NH2+]C/C=C\F, barrier 31.1 ± 0.4 kcal/mol, energy change -17.7 ± 0.4 kcal/mol
* C=[NH+]C(C)CF, barrier 43.1 ± 0.4 kcal/mol, energy change -17.8 ± 0.4 kcal/mol
* C=[NH+]CCCF, barrier 47.4 ± 0.4 kcal/mol, energy change -20.6 ± 0.4 kcal/mol
# FCOC(F)(F)F.[F-]
* FCF.[O-]C(F)(F)F, barrier 12.1 ± 0.6 kcal/mol, energy change -28.2 ± 0.6 kcal/mol
* F.[O-]C(F)C(F)(F)F, barrier 51.5 ± 0.6 kcal/mol, energy change -32.5 ± 0.6 kcal/mol
* FC(F)(F)F.[O-]CF, barrier 57.2 ± 0.6 kcal/mol, energy change 11.2 ± 0.6 kcal/mol
* F.F[C-](F)F.O=CF, barrier 64.0 ± 0.6 kcal/mol, energy change 9.1 ± 0.6 kcal/mol
# CC(=O)OC(C)=O.[C-]#N
* CC(=O)C#N.CC(=O)[O-], barrier 12.2 ± 0.6 kcal/mol, energy change -1.5 ± 0.6 kcal/mol
* C#N.C=C([O-])OC(C)=O, barrier 19.0 ± 0.6 kcal/mol, energy change 6.0 ± 0.6 kcal/mol
* [CH-]=NC1(C)OCC(=O)O1, barrier 100.4 ± 0.8 kcal/mol, energy change 59.0 ± 0.7 kcal/mol
# C[O-].FCc1ccc(F)cc1
* CO.FCc1[c-]cc(F)cc1, barrier 6.7 ± 0.8 kcal/mol, energy change 6.4 ± 0.8 kcal/mol
* CO.FCc1c[c-]c(F)cc1, barrier 6.7 ± 0.8 kcal/mol, energy change 4.2 ± 0.8 kcal/mol
* CO.F[CH-]c1ccc(F)cc1, barrier 9.3 ± 0.8 kcal/mol, energy change 6.5 ± 0.8 kcal/mol
* COC1C=C(F)[CH-]C=C1CF, barrier 12.2 ± 0.8 kcal/mol, energy change 3.9 ± 0.8 kcal/mol
* COCc1ccc(F)cc1.[F-], barrier 15.4 ± 0.8 kcal/mol, energy change -21.9 ± 0.8 kcal/mol
* C=O.FCC1=C[CH-]C(F)=CC1, barrier 28.3 ± 0.8 kcal/mol, energy change 17.5 ± 0.8 kcal/mol
# C#CCCC(=O)OC(C)=O.[CH2-]C#N
* C#CC/C=C(\[O-])OC(C)=O.CC#N, barrier 4.0 ± 0.9 kcal/mol, energy change -20.8 ± 0.9 kcal/mol
* C#CCCC(=O)CC#N.CC(=O)[O-], barrier 9.8 ± 0.9 kcal/mol, energy change -37.4 ± 0.9 kcal/mol
* CC#N.[CH-]=C=CCC(=O)OC(C)=O, barrier 14.5 ± 0.9 kcal/mol, energy change 2.5 ± 0.9 kcal/mol
# C=[NH2+].NCCF
* C=N.[NH3+]CCF, barrier 1.3 ± 0.4 kcal/mol, energy change -0.3 ± 0.4 kcal/mol
* C1C[NH2+]1.NCF, barrier 38.9 ± 0.4 kcal/mol, energy change 18.1 ± 0.4 kcal/mol
* CC=[NH2+].NCF, barrier 57.6 ± 0.5 kcal/mol, energy change -4.0 ± 0.4 kcal/mol